Calculated reactions (electronic energies, gas phase; relative to separate molecules; machine-learned potential, ±0.6 kcal/mol)

{
  "reactant": "CC(=O)O.COC(=O)/C=C/Cl",
  "reactions_kcal_mol": [
    {
      "product": "COC(O)(/C=C/Cl)OC(C)=O",
      "barrier": 14.9,
      "type": "addition"
    },
    {
      "product": "COC(=O)C(CCl)OC(C)=O",
      "barrier": 42.1,
      "type": "addition"
    },
    {
      "product": "C=C(O)OC(Cl)CC(=O)OC",
      "barrier": 48.8,
      "type": "addition"
    },
    {
      "product": "CO/C(O)=C/C(Cl)CC(=O)O",
      "barrier": 53.0,
      "type": "addition"
    },
    {
      "product": "COC(=C=CCl)OC(C)(O)O",
      "barrier": 57.8,
      "type": "addition"
    }
  ]
}

* * *

{
  "reactant": "CC(=O)O.COC(=O)/C=C\\O",
  "reactions_kcal_mol": [
    {
      "product": "COC(=O)CC(O)OC(C)=O",
      "barrier": 26.3,
      "type": "addition"
    },
    {
      "product": "COC(=O)C(C=O)C(C)(O)O",
      "barrier": 36.1,
      "type": "addition"
    },
    {
      "product": "CC(=O)OC(=O)/C=C\\O.CO",
      "barrier": 48.5
    },
    {
      "product": "CO/C(O)=C/C(O)CC(=O)O",
      "barrier": 67.4,
      "type": "addition"
    },
    {
      "product": "COC(=O)C(CO)OC(C)=O",
      "barrier": 78.7,
      "type": "addition"
    }
  ]
}

* * *

{
  "reactant": "CC(=O)O.COC(=O)/C=C/c1ccccc1",
  "reactions_kcal_mol": [
    {
      "product": "COC(=O)CC(OC(C)=O)c1ccccc1",
      "barrier": 32.2,
      "type": "addition"
    },
    {
      "product": "COC(=O)[C@H]1C=C2C=CC=C[C@H]2O[C@]1(C)O",
      "barrier": 50.8,
      "type": "[4+2] cycloaddition"
    }
  ]
}

* * *

{
  "reactant": "CC#C/C=C/C(=O)OC.CC(=O)O",
  "reactions_kcal_mol": [
    {
      "product": "COC(=O)/C=C/C=C(\\C)OC(C)=O",
      "barrier": 32.9,
      "type": "addition"
    }
  ]
}

* * *

{
  "reactant": "C/C=C/C(=O)OC.CC(=O)O",
  "reactions_kcal_mol": [
    {
      "product": "C/C=C/C(O)(OC)OC(C)=O",
      "barrier": 18.2,
      "type": "addition"
    },
    {
      "product": "CCC(OC(C)=O)C(=O)OC",
      "barrier": 42.5,
      "type": "addition"
    },
    {
      "product": "COC(=O)[C@H](C(C)=O)[C@H](C)O",
      "barrier": 55.2
    },
    {
      "product": "COC(=O)[C@H](O)[C@H](C)C(C)=O",
      "barrier": 63.4
    }
  ]
}

* * *

{
  "reactant": "CC(=O)O.COC(=O)/C=C/C=O",
  "reactions_kcal_mol": [
    {
      "product": "COC(=O)/C=C/C(O)OC(C)=O",
      "barrier": 10.2,
      "type": "addition"
    },
    {
      "product": "COC(=O)C=C=COC(C)(O)O",
      "barrier": 50.7,
      "type": "addition"
    },
    {
      "product": "CC(=O)OC(=O)/C=C/C=O.CO",
      "barrier": 51.0
    },
    {
      "product": "COC(=O)CC(C=O)OC(C)=O",
      "barrier": 56.1,
      "type": "addition"
    }
  ]
}

* * *

{
  "reactant": "CC(=O)O.COC(=O)/C=C\\C1CCC1",
  "reactions_kcal_mol": [
    {
      "product": "COC(=O)CC(OC(C)=O)C1CCC1",
      "barrier": 49.5,
      "type": "addition"
    },
    {
      "product": "CO/C(O)=C/C(CC(=O)O)C1CCC1",
      "barrier": 60.9,
      "type": "addition"
    }
  ]
}

* * *

{
  "reactant": "COC(=O)/C=C\\Cl.N",
  "reactions_kcal_mol": [
    {
      "product": "CO/C(O)=C/C(N)Cl",
      "barrier": 21.4,
      "type": "addition"
    },
    {
      "product": "COC(N)(O)/C=C\\Cl",
      "barrier": 43.3,
      "type": "addition"
    },
    {
      "product": "CO[C@]1(N)O[C@H]1CCl",
      "barrier": 81.7
    }
  ]
}